Isomers, calculated energies in kcal/mol (electronic energies, gas phase; best shapes found; machine-learned potential, ±0.7 kcal/mol)

isomer,energy
CC/C(CO)=C(\N)C=N,0.0
C=C(CCO)/C(N)=C\N,5.3
N/C=C(/N)C1(CO)CC1,11.8

isomer,energy
CSC1COCN=C1N,0.0
CSC1=C(N)NCOC1,5.5
C=N/C(N)=C(\CO)SC,20.6

isomer,energy
CC(=O)CC(=O)COC(C)=O,0.0
CC(=O)OCC(=O)CCC=O,7.4
CC(=O)OCC(=O)/C=C\CO,17.6
CC(=O)OCC(=O)CC1CO1,28.2
C[C@@]1(O)OC/C(=C\[C@@H]2CO2)O1,43.9
C=C1OC[C@@](O)(C[C@H]2CO2)O1,48.0

isomer,energy
[N-]=[N+]=NC(=O)CC(=O)CC=O,0.0
[N-]=[N+]=NC(=O)C/C(O)=C\C=O,5.3
O=CCC(=O)Cc1nnno1,14.9
O=C=N/N=N\CC(=O)CC=O,19.3

isomer,energy
CS(=O)(=O)CC(=O)CB(O)O,0.0
CS(=O)(=O)C/C(O)=C/B(O)O,0.7
CS(=O)(=O)/C=C(\O)CB(O)O,3.1
CS(=O)(O)=CC(=O)CB(O)O,35.5
C=S(=O)(O)CC(=O)CB(O)O,42.1

isomer,energy
CC(C)CC(=O)CC(F)F,0.0
CC(C)C/C(O)=C/C(F)F,9.0
CC(C)/C=C(\O)CC(F)F,9.7